Lowest calculated barriers found (electronic energies, gas phase; products apart; closed-shell steps only)

From NOC1=CPCC1O

| product | barrier (kcal/mol) | reaction energy (kcal/mol) | kind |
|---|---|---|---|
| NOC1=CCP=C1.O | 51.0 ± 0.6 | 5.7 ± 0.6 | loss of water |
| NO[C@]12CPC[C@H]1O2 | 59.4 ± 0.6 | 5.7 ± 0.6 |  |
| NOc1cc[pH]c1.O | 64.5 ± 0.6 | 5.5 ± 0.6 | loss of water |
| O[C@H]1CPC[C@]12NO2 | 76.1 ± 0.6 | -1.5 ± 0.6 |  |
| NO[C@H]1C=PC[C@@H]1O | 85.7 ± 2.1 | -0.7 ± 0.6 | [1,3] hydrogen shift |
| CP/C=C(\C=O)ON | 90.4 ± 0.6 | 9.0 ± 0.6 |  |
| NO/C=C/PCC=O | 92.7 ± 0.6 | 9.3 ± 0.6 |  |

* * *

From N/C=C1/NNCCC1N

| product | barrier (kcal/mol) | reaction energy (kcal/mol) | kind |
|---|---|---|---|
| N=CCC(N)C(=N)CN | 46.8 ± 0.7 | -17.8 ± 0.7 |  |

* * *

From CCP(C)N/C=C(\C)N

| product | barrier (kcal/mol) | reaction energy (kcal/mol) | kind |
|---|---|---|---|
| C/C(N)=C\N.C=PCC | 60.2 ± 0.6 | 35.9 ± 0.6 |  |
| CCP(C)C(C)(N)C=N | 63.4 ± 0.8 | 4.6 ± 0.6 | [1,3] shift of a group |
| CCP(C)NCC(C)=N | 63.4 ± 0.6 | -3.1 ± 0.6 | [1,3] hydrogen shift |
| C/P=N/C=C(\C)N.CC | 83.6 ± 0.6 | 18.8 ± 0.6 | loss of ethane |
| CCP(C)/N=C/C(C)=N.[H][H] | 95.4 ± 0.7 | 26.5 ± 0.6 | loss of hydrogen |

* * *

From CCOC(CC)(CO)ON

| product | barrier (kcal/mol) | reaction energy (kcal/mol) | kind |
|---|---|---|---|
| C/C=C(\CO)OCC.NO | 58.3 ± 0.7 | 20.4 ± 0.7 |  |
| CCC(C=O)ON.CCO | 59.9 ± 0.7 | 12.8 ± 0.7 | loss of ethanol |
| CCO/C(=C/O)CC.NO | 63.4 ± 0.7 | 21.4 ± 0.7 |  |
| C=C.CCC(O)(CO)ON | 75.9 ± 0.7 | 14.2 ± 0.7 | loss of ethylene |
| C=O.CCOC(CC)ON | 88.4 ± 0.7 | 20.6 ± 0.7 | loss of formaldehyde |

* * *

From C#CC[C@H](C)[C@@H](C)F

| product | barrier (kcal/mol) | reaction energy (kcal/mol) | kind |
|---|---|---|---|
| C#CCC(C)C=C.F | 61.2 ± 0.6 | 17.4 ± 0.6 | loss of hydrogen fluoride |
| C=C=C.C=CC(C)F | 61.4 ± 0.6 | 27.1 ± 0.6 |  |
| C#CC/C(C)=C/C.F | 61.9 ± 0.6 | 15.1 ± 0.6 | loss of hydrogen fluoride |
| C=C1C[C@H](C)[C@H](F)C1 | 84.8 ± 2.1 | -27.6 ± 0.6 |  |

* * *

From C#CNNOC=S

| product | barrier (kcal/mol) | reaction energy (kcal/mol) | kind |
|---|---|---|---|
| C#CN=N.O=CS | 9.5 ± 0.5 | -12.0 ± 0.6 |  |
| C#CN=N.OC=S | 26.0 ± 0.5 | -11.0 ± 0.5 |  |